Computed reactions, easiest found (gas phase, electronic energies; reactants and products apart; closed-shell steps only; machine-learned potential)

Reactions of CCC(Cl)/C(C)=C/CP

| product | barrier (kcal/mol) | reaction energy (kcal/mol) |
|---|---|---|
| C/C=C/C(C)=C/CP.Cl | 49.0 ± 0.6 | +14.7 ± 0.6 |
| CC[C@@H](Cl)[C@H](C)[C@H]1CP1 | 58.9 ± 0.6 | -3.7 ± 0.6 |

Reactions of C=NC(=O)N=N.O=c1[nH]c(P)cs1

| product | barrier (kcal/mol) | reaction energy (kcal/mol) |
|---|---|---|
| C=N/C([O-])=N/[NH2+]Pc1csc(=O)[nH]1 | 15.6 ± 2.2 | -27.1 ± 0.9 |

Reactions of CCC(=O)C/C(F)=N/C

| product | barrier (kcal/mol) | reaction energy (kcal/mol) |
|---|---|---|
| C/C=C1/CC(F)(NC)O1 | 49.2 ± 0.6 | +18.8 ± 0.6 |
| CCC(=O)/C=C(/F)NC | 57.9 ± 0.6 | -3.1 ± 0.6 |
| CC/C(O)=C\C(F)=N\C | 62.6 ± 0.6 | +7.4 ± 0.6 |
| CC/C(O)=C/C(F)=N/C | 65.8 ± 0.6 | -3.0 ± 0.6 |
| C/N=C(/C)F.CC=C=O | 88.0 ± 0.6 | +28.6 ± 0.6 |

Reactions of CN[C@@]1(C)CO[C@H]1C

| product | barrier (kcal/mol) | reaction energy (kcal/mol) |
|---|---|---|
| C=CC(C)(CO)NC | 64.5 ± 0.6 | -4.4 ± 0.6 |
| C/C=C(/C)NC.C=O | 65.8 ± 0.6 | +9.2 ± 0.6 |
| C=C(C)NC.CC=O | 66.4 ± 0.6 | -0.9 ± 0.6 |
| CCOC/C(C)=N/C | 88.7 ± 0.6 | -5.1 ± 0.6 |

Reactions of ON=C=C(F)/N=C1/CC(Cl)S1

| product | barrier (kcal/mol) | reaction energy (kcal/mol) |
|---|---|---|
| O/N=C1/SC(Cl)C[C]N=C1F | 35.6 ± 0.8 | +15.7 ± 0.8 |

Reactions of C[C@@H]1[C@]2(N)S[C@]12N

| product | barrier (kcal/mol) | reaction energy (kcal/mol) |
|---|---|---|
| C/C=C(\N)C(N)=S | 15.7 ± 0.5 | -45.0 ± 0.5 |
| C/C=C(/N)C(N)=S | 22.2 ± 0.5 | -40.7 ± 0.5 |
| CC1C(=S)C1(N)N | 30.8 ± 0.5 | -4.2 ± 0.5 |